Calculated start, saddle point and product (gas phase, no zero-point energy; machine-learned potential, ±0.6 kcal/mol)

C/C=N/C1CC(F)(F)O1 → CC=[N+]=CCC([O-])(F)F (ring opening)

Start (Å)
C -1.379 1.050 2.234
C -0.646 0.860 0.951
N 0.455 0.226 0.910
C 1.110 0.055 -0.338
C 1.071 -1.374 -0.898
C 0.368 -0.724 -2.074
F -0.891 -1.125 -2.324
F 1.013 -0.778 -3.252
O 0.404 0.545 -1.531
H -1.503 2.114 2.441
H -2.380 0.622 2.157
H -0.844 0.579 3.053
H -1.086 1.276 0.044
H 2.095 0.514 -0.293
H 0.445 -2.049 -0.326
H 2.027 -1.820 -1.144

Saddle point (Å), 33 kcal/mol above the start
C -0.950 1.217 2.452
C -0.522 0.962 1.056
N 0.494 0.281 0.756
C 1.139 -0.219 -0.228
C 0.718 -1.434 -0.932
C 0.097 -0.668 -2.172
F -0.597 -1.610 -2.915
F 1.230 -0.406 -2.991
O -0.545 0.355 -1.824
H -0.978 2.292 2.629
H -1.965 0.844 2.585
H -0.287 0.742 3.168
H -1.074 1.351 0.199
H 2.034 0.304 -0.550
H -0.072 -1.959 -0.407
H 1.541 -2.081 -1.214

Product (Å), 31 kcal/mol from the start
C -0.871 1.369 2.278
C -0.396 1.145 0.891
N 0.563 0.385 0.605
C 1.264 -0.360 -0.143
C 0.686 -1.508 -0.830
C -0.131 -0.767 -2.016
F -0.536 -1.826 -2.829
F 0.930 -0.185 -2.787
O -1.001 0.021 -1.633
H -0.854 2.435 2.501
H -1.909 1.042 2.341
H -0.270 0.829 3.002
H -0.873 1.627 0.040
H 2.281 -0.037 -0.340
H -0.066 -2.027 -0.245
H 1.442 -2.174 -1.226

Changing bonds at start, saddle and product (Å; atoms numbered as listed): C4–O9 1.47, 2.39, 2.74


C#COC(N)C=C → N/C=C/CC=C=O ([3,3] sigmatropic shift)

Start (Å)
C 2.035 -0.256 -1.966
C 0.873 -0.341 -1.660
O -0.377 -0.452 -1.324
C -0.598 -0.563 0.150
N -1.917 -1.007 0.377
C -0.341 0.770 0.760
C 0.754 1.041 1.466
H 3.047 -0.170 -2.270
H 0.120 -1.306 0.496
H -2.099 -1.888 -0.081
H -2.598 -0.328 0.069
H -1.086 1.533 0.569
H 0.928 2.024 1.879
H 1.503 0.283 1.644

Saddle point (Å), 11 kcal/mol above the start
C 1.362 1.973 -0.497
C 0.507 1.335 -1.118
O -0.372 0.547 -1.492
C -0.570 -1.002 -0.221
N -1.799 -1.478 -0.506
C -0.297 -0.307 0.982
C 0.969 0.079 1.263
H 2.134 2.677 -0.308
H 0.246 -1.487 -0.735
H -1.946 -1.813 -1.442
H -2.579 -0.970 -0.125
H -1.134 0.084 1.547
H 1.808 -0.334 0.725
H 1.186 0.706 2.113

Product (Å), -38 kcal/mol from the start
C 1.102 1.722 -0.341
C 0.214 1.850 -1.302
O -0.577 1.972 -2.148
C -0.447 -1.371 0.178
N -1.639 -2.092 0.217
C -0.267 -0.131 0.640
C 1.061 0.559 0.629
H 1.871 2.480 -0.296
H 0.395 -1.931 -0.212
H -1.760 -2.735 -0.547
H -2.461 -1.522 0.345
H -1.116 0.429 1.019
H 1.844 -0.162 0.384
H 1.293 0.944 1.624

Changing bonds at start, saddle and product (Å; atoms numbered as listed): O3–C4 1.50, 2.01, 4.07; C1–C7 3.89, 2.61, 1.52